Isomers, calculated energies in kcal/mol (gas phase, electronic energies; best shapes found; machine-learned potential, ±0.6 kcal/mol)

isomer,energy
C=C(C(N)=O)C(=O)Br,0.0
C=C1OC(=N)OC1Br,25.1
C=C=C(Br)OC(N)=O,35.5
NC(=O)OCC#CBr,37.4
C=C=C(Br)OC(=N)O,54.8

isomer,energy
CC(C)(C)CC#[N+]CO,0.0
CC(C)(C)C/C=N\C=[OH+],0.3
CC(C)(C)C=C=NC[OH2+],42.2